Loss of carbon dioxide: 4 computed examples (electronic energies, gas phase; products apart, ions in contact; closed-shell steps only; ±0.6 kcal/mol)

barrier, reaction energy in kcal/mol
O=C(O)Cc1cccc([O-])c1 | Cc1cccc([O-])c1.O=C=O | 67 | -3
O=C1OC(Cl)=NP2CC2O1 | C=C/P=N\C(=O)Cl.O=C=O | 39 | -23
CCC(CN=O)C(=O)O | CCCCN=O.O=C=O | 76 | -6
O=C(Cl)OC(=O)SCCl | O=C(Cl)SCCl.O=C=O | 32 | -19